Calculated barriers for different R in [R]COC(=O)OC with phosphaethene (electronic energies, gas phase; relative to separate molecules; lowest routes found; ±3 kJ/mol)

R = trifluoromethoxy: C=P.COC(=O)OCOC(F)(F)F → COPCC(=O)OCOC(F)(F)F

barrier, kJ/mol
C=P.COC(=O)OC → COPCC(=O)OC: 167
C=P.CCOC(=O)OC → CCOC(=O)CPOC: 169
C=P.COC(=O)OCBr → COPCC(=O)OCBr: 163
C=P.COC(=O)OCB(O)O → COPCC(=O)OCB(O)O: 192
C=P.COC(=O)OCOC(F)(F)F → COPCC(=O)OCOC(F)(F)F: 173